Easiest reactions found, calculated (electronic energies, gas phase; products apart; closed-shell steps only; machine-learned potential)

Start: O=C=C(CO)OC(F)=S
1. O=C=C1COC(F)(S)O1; reaction energy -12 ± 3 kJ/mol, barrier 165 ± 3 kJ/mol
2. O=C(F)S.O=C=C=CO; reaction energy -30 ± 3 kJ/mol, barrier 188 ± 3 kJ/mol
3. C=C(OC(F)=S)C(=O)O; reaction energy -134 ± 3 kJ/mol, barrier 190 ± 3 kJ/mol
4. O=C1SC(F)O/C1=C\O; reaction energy -148 ± 3 kJ/mol, barrier 198 ± 3 kJ/mol
5. O=C1OCC1OC(F)=S; reaction energy -104 ± 3 kJ/mol, barrier 261 ± 3 kJ/mol
Start: C[BH-](C)OC=[OH+]
1. CB(C)OCO; reaction energy -116 ± 2 kJ/mol, barrier 72 ± 2 kJ/mol
2. CBOC(C)O; reaction energy -94 ± 2 kJ/mol, barrier 135 ± 2 kJ/mol
3. C.CBO[C]O; reaction energy +108 ± 2 kJ/mol, barrier 230 ± 2 kJ/mol
Start: C=C(C)N1[C@H]2CO[C@H]21
1. C=CN(C=O)C(=C)C; reaction energy -201 ± 2 kJ/mol, barrier 138 ± 2 kJ/mol
2. CC(C)=NC1C=CO1; reaction energy -70 ± 2 kJ/mol, barrier 172 ± 3 kJ/mol
3. CC1=NC(C=O)CC1; reaction energy -252 ± 2 kJ/mol, barrier 192 ± 2 kJ/mol
4. CC(C)=NC1=CCO1; reaction energy -92 ± 2 kJ/mol, barrier 214 ± 9 kJ/mol
5. CC1=N[C@@H]2OC[C@@H]2C1; reaction energy -181 ± 2 kJ/mol, barrier 220 ± 9 kJ/mol
6. C=C(C)N1C=C1.C=O; reaction energy +209 ± 2 kJ/mol, barrier 283 ± 2 kJ/mol
Start: C=CC(F)(F)C(=O)P(C)CC
1. C=CC(F)(F)C=O.C=PCC; reaction energy +143 ± 3 kJ/mol, barrier 313 ± 4 kJ/mol
2. C#C.CCP(C)C(O)=C(F)F; reaction energy +228 ± 3 kJ/mol, barrier 332 ± 3 kJ/mol
3. C=C=C(F)C(=O)P(C)CC.F; reaction energy +127 ± 3 kJ/mol, barrier 348 ± 3 kJ/mol
4. CC1CCC(F)(F)C(=O)P1C; reaction energy -99 ± 3 kJ/mol, barrier 395 ± 3 kJ/mol
Start: CCO/C(C)=C\O[SiH](C)C
1. C=C.CC(=O)CO[SiH](C)C; reaction energy +30 ± 3 kJ/mol, barrier 199 ± 3 kJ/mol
2. C/C=C/O[SiH](C)C.CC=O; reaction energy +23 ± 3 kJ/mol, barrier 322 ± 9 kJ/mol
Start: CC1(O)CC(=S)N=N1
1. CC(=O)CC(=S)N=N; reaction energy +45 ± 2 kJ/mol, barrier 192 ± 2 kJ/mol
2. C=C1SN1/N=C(\C)O; reaction energy +126 ± 2 kJ/mol, barrier 209 ± 9 kJ/mol
3. CC1=CC(=S)N=N1.O; reaction energy +57 ± 2 kJ/mol, barrier 252 ± 3 kJ/mol
4. C=C(O)/N=N\C(=C)S; reaction energy +148 ± 2 kJ/mol, barrier 262 ± 2 kJ/mol
5. CC1(O)C=C(S)N=N1; reaction energy +16 ± 2 kJ/mol, barrier 277 ± 3 kJ/mol
6. C=C1CC(=S)N=N1.O; reaction energy +66 ± 2 kJ/mol, barrier 311 ± 2 kJ/mol
7. CC1=NN=C(SO)C1; reaction energy +10 ± 2 kJ/mol, barrier 329 ± 2 kJ/mol
8. C.O=C1CC(=S)N=N1; reaction energy +60 ± 2 kJ/mol, barrier 391 ± 3 kJ/mol
Start: C=C1O[C@H](C)CC[C@H]1F
1. C=CCCC(F)C(C)=O; reaction energy +12 ± 3 kJ/mol, barrier 223 ± 3 kJ/mol
2. C/C=C\CC(F)C(C)=O; reaction energy +8 ± 3 kJ/mol, barrier 262 ± 3 kJ/mol
3. C=CCCC(F)C(=C)O; reaction energy +64 ± 3 kJ/mol, barrier 284 ± 3 kJ/mol
4. C[C@@H]1CC[C@@H](F)C(=O)C1; reaction energy -71 ± 3 kJ/mol, barrier 315 ± 9 kJ/mol
5. C=C(O)C(F)C/C=C\C; reaction energy +55 ± 3 kJ/mol, barrier 320 ± 3 kJ/mol
6. C=C1C[C@H](F)C[C@@H](C)O1; reaction energy -8 ± 3 kJ/mol, barrier 340 ± 3 kJ/mol
7. C#C[C@H](F)CC[C@@H](C)O; reaction energy +128 ± 3 kJ/mol, barrier 347 ± 3 kJ/mol
8. C=C=C(F)CCC(C)O; reaction energy +128 ± 3 kJ/mol, barrier 363 ± 3 kJ/mol
9. C=CC(F)CCC(C)=O; reaction energy +1 ± 3 kJ/mol, barrier 406 ± 3 kJ/mol
Start: C#C/C=C1/CCN1
1. C=C=CC1=NCC1; reaction energy -12 ± 2 kJ/mol, barrier 170 ± 2 kJ/mol
Start: C[N+](=O)CCC(=O)[O-]
1. C=[N+]([O-])CCC(=O)O; reaction energy -119 ± 2 kJ/mol, barrier 87 ± 3 kJ/mol
2. C/[N+]([O-])=C/CC(=O)O; reaction energy -145 ± 2 kJ/mol, barrier 122 ± 9 kJ/mol
3. CN=O.O=C1CCO1; reaction energy +32 ± 2 kJ/mol, barrier 243 ± 2 kJ/mol
4. COC(=O)CCN=O; reaction energy -70 ± 2 kJ/mol, barrier 266 ± 2 kJ/mol
Start: C=C1P[C@]2(N)N[C@@H]2OC1=O
1. C=C1PC(N)(C=N)OC1=O; reaction energy -73 ± 3 kJ/mol, barrier 144 ± 3 kJ/mol
2. C=C1PC(=N)C(N)OC1=O; reaction energy -55 ± 3 kJ/mol, barrier 265 ± 3 kJ/mol
3. C=C1PC(N)=NCOC1=O; reaction energy -66 ± 3 kJ/mol, barrier 307 ± 3 kJ/mol
4. C[C@@]12P[C@@]3(N)[C@@H](OC1=O)N23; reaction energy -10 ± 3 kJ/mol, barrier 337 ± 3 kJ/mol
Start: CC1=C=NC(=O)SC1C
1. C/C=C(/C)C#N.O=C=S; reaction energy -168 ± 3 kJ/mol, barrier 68 ± 3 kJ/mol
2. CC#CN=C=O.CC=S; reaction energy +86 ± 3 kJ/mol, barrier 140 ± 3 kJ/mol
3. C[C@H]1SC(=O)[C@@]1(C)C#N; reaction energy -152 ± 3 kJ/mol, barrier 152 ± 3 kJ/mol
4. C=C1C2=N[C@]2(O)S[C@@H]1C; reaction energy +125 ± 3 kJ/mol, barrier 261 ± 3 kJ/mol
5. C/C(C=S)=C(/C)N=C=O; reaction energy -124 ± 3 kJ/mol, barrier 345 ± 3 kJ/mol
Start: CC/C(C)=N/SC(=N)O
1. CC/C(C)=[NH+]/[S-].N#CO; reaction energy +148 ± 3 kJ/mol, barrier 131 ± 3 kJ/mol
2. CC/C(C)=N/SC(N)=O; reaction energy -61 ± 3 kJ/mol, barrier 149 ± 3 kJ/mol
3. CC/C(C)=N/S.N=C=O; reaction energy +30 ± 3 kJ/mol, barrier 225 ± 3 kJ/mol
4. C=C(CC)N1SC1(N)O; reaction energy +106 ± 3 kJ/mol, barrier 271 ± 3 kJ/mol